Calculated reactions, lowest barriers found (electronic energies, gas phase; products apart; ±0.6 kcal/mol)

Start: C=COC(=S)C(C)CO
- C=CO[C@]1(S)OC[C@@H]1C: reaction energy +16.7 kcal/mol   barrier 49.6 kcal/mol
- CC(=C=S)CO.CC=O: reaction energy +20.4 kcal/mol   barrier 61.3 kcal/mol
- CC1COCCOC1=S: reaction energy -3.7 kcal/mol   barrier 71.2 kcal/mol
- C=COC(=S)CC.C=O: reaction energy +20.7 kcal/mol   barrier 92.1 kcal/mol